Computed reactions, easiest found (gas phase, electronic energies; products apart; closed-shell steps only)

product, barrier, reaction energy (kJ/mol)

Start: C#CCC(=O)SCS(C)(=O)=O
C#CCC(=O)SC=S(C)(=O)O	238 ± 3	165 ± 3
C=C=CC(=O)SCS(C)(=O)=O	239 ± 3	-16 ± 3
C#CCC1(O)OS(=C)(=O)CS1	246 ± 3	209 ± 3
C#CCC1(O)OS(C)(=O)=CS1	255 ± 3	199 ± 3
C#C/C=C(\O)SCS(C)(=O)=O	270 ± 3	42 ± 3
C#CCC(=O)SCS(=C)(=O)O	291 ± 3	192 ± 3
CS(=O)(=O)CSc1ccco1	304 ± 3	-92 ± 3
CS(=O)(=O)CSC1C=C=CO1	338 ± 3	204 ± 3

---

Start: COC(=O)CSC(=O)COC(F)(F)F
COC(=O)CS.O=C=COC(F)(F)F	286 ± 4	199 ± 4
CO/C(O)=C\SC(=O)COC(F)(F)F	290 ± 4	112 ± 4
CO/C(O)=C/SC(=O)COC(F)(F)F	293 ± 4	93 ± 4
COC(=O)CS/C(O)=C\OC(F)(F)F	293 ± 4	85 ± 4
CO.O=C=CSC(=O)COC(F)(F)F	319 ± 4	176 ± 4
O=C(COC(=O)CS)COC(F)(F)F	376 ± 4	28 ± 4
COC(=O)C=S.O=CCOC(F)(F)F	504 ± 4	164 ± 4

---

Start: CCC(=O)SC[SiH3]
CCC1O[SiH2]CS1	206 ± 2	-111 ± 2
C1[SiH2]S1.CCC=O	237 ± 2	72 ± 2
CC=C=O.[SiH3]CS	285 ± 2	155 ± 2
C/C=C(/O)SC[SiH3]	299 ± 2	86 ± 2
CCC(=O)S[SiH2]C	302 ± 2	-109 ± 2
C=[SiH2].CCC(O)=S	306 ± 2	193 ± 2
CCC=O.[SiH3]C=S	505 ± 2	165 ± 2

---

Start: O=C(O)CSC(=O)COc1ccccc1
C=C(OC1C=CC=CC1=O)SCC(=O)O	269 ± 4	190 ± 4
CSC(=O)COc1ccccc1.O=C=O	318 ± 4	-31 ± 4
O=CC(=O)SCC(=O)O.c1ccccc1	443 ± 4	50 ± 4